Calculated reactions, lowest barriers found (gas phase, electronic energies; reactants and products apart; closed-shell steps only; from a machine-learned potential, ±0.6 kcal/mol)

**O/N=C\c1ccccc1**

| product | reaction energy (kcal/mol) | barrier (kcal/mol) | kind |
|---|---|---|---|
| [O-]/[NH+]=C\c1ccccc1 | 6.9 | 54.4 | [1,2] hydrogen shift |

* * *

**CC(C)(C)C1=CC(=O)OC1=O.CO**

| product | reaction energy (kcal/mol) | barrier (kcal/mol) | kind |
|---|---|---|---|
| COC(=O)/C=C(\C(=O)O)C(C)(C)C | -10.9 | 33.4 |  |
| CO[C@H]1C(=O)OC(=O)[C@@H]1C(C)(C)C | -9.8 | 51.0 | addition |
| C[C@H]1C(=O)OC(=O)[C@]1(O)C(C)(C)C | -24.1 | 69.7 |  |

* * *

**Cc1[bH-]ccsc1=[NH2+]**

| product | reaction energy (kcal/mol) | barrier (kcal/mol) | kind |
|---|---|---|---|
| CC(B/C=C\S)=C=N | 34.7 | 62.7 |  |
| CC1[BH-]=CC=[S+]C1=N | 14.0 | 85.4 |  |
| C=C1[BH-]=CCSC1=[NH2+] | 45.0 | 93.2 | [1,5] hydrogen shift |

* * *

**C=C1[C@H]2O[C@@]12C.NC(=O)C(=O)O**

| product | reaction energy (kcal/mol) | barrier (kcal/mol) | kind |
|---|---|---|---|
| CC1=C2C[C@](O)(C(N)=O)O[C@@H]2O1 | -44.8 | 25.1 |  |

* * *

**CC/C=C(\F)C(N)O**

| product | reaction energy (kcal/mol) | barrier (kcal/mol) | kind |
|---|---|---|---|
| CC/C=C(\F)C=O.N | 9.6 | 40.2 | loss of ammonia |
| CC/C=C(\F)C=N.O | 10.0 | 52.3 | loss of water |
| CCC[C@]1(F)O[C@H]1N | 3.0 | 70.1 |  |
| CCC[C@]1(F)N[C@@H]1O | 10.3 | 75.2 |  |
| C/C=C\C(F)=C\O.N | 16.6 | 76.8 | loss of ammonia |
| CCC=C=C(N)O.F | 25.3 | 81.3 | loss of hydrogen fluoride |
| CC/C=C\F.N=CO | 13.2 | 96.8 |  |

* * *

**B.O=C1C=C(O)C(=O)O1**

| product | reaction energy (kcal/mol) | barrier (kcal/mol) | kind |
|---|---|---|---|
| BC1(O)CC(=O)OC1=O | -22.1 | 3.4 | addition |